Computed reactions, easiest found (gas phase, no zero-point energy; relative to separate molecules; products apart, ions in contact; closed-shell steps only)

reactant: CC1=NC(F)(Cl)CN1C
product: CC1=[N+](C)CC(F)=N1.[Cl-]
barrier: 86 ± 3 kJ/mol
reaction energy: 72 ± 3 kJ/mol

reactant: CC1=NC(F)(Cl)CN1C
product: CN1CC(Cl)=NC1(C)F
barrier: 174 ± 3 kJ/mol
reaction energy: 19 ± 3 kJ/mol

reactant: CC1=NC(F)(Cl)CN1C
product: C=C1NC(F)(Cl)CN1C
barrier: 300 ± 3 kJ/mol
reaction energy: 46 ± 3 kJ/mol

reactant: CC1=NC(F)(Cl)CN1C
product: C=C1[N-]C(F)(Cl)C[NH+]1C
barrier: 322 ± 3 kJ/mol
reaction energy: 180 ± 3 kJ/mol


reactant: C#CN(C)C(=O)C(=N)C(C)C
product: CC1CC[C]N(C)C(=O)C1=N
barrier: 272 ± 9 kJ/mol
reaction energy: 43 ± 3 kJ/mol

reactant: C#CN(C)C(=O)C(=N)C(C)C
product: C#CN(C)C(=O)C#N.CCC
barrier: 435 ± 3 kJ/mol
reaction energy: 58 ± 3 kJ/mol


reactant: FB(F)F.O=CCF
product: CC(=O)F.FB(F)F
barrier: 257 ± 2 kJ/mol
reaction energy: -107 ± 2 kJ/mol


reactant: C=C(Cl)CC(O)OC
product: C=C(C)Cl.COC=O
barrier: 177 ± 2 kJ/mol
reaction energy: -3 ± 2 kJ/mol

reactant: C=C(Cl)CC(O)OC
product: C=C(Cl)CC=O.CO
barrier: 199 ± 2 kJ/mol
reaction energy: 66 ± 2 kJ/mol

reactant: C=C(Cl)CC(O)OC
product: C=C(Cl)/C=C/OC.O
barrier: 285 ± 2 kJ/mol
reaction energy: 59 ± 2 kJ/mol

reactant: C=C(Cl)CC(O)OC
product: C=C(Cl)/C=C/O.CO
barrier: 293 ± 2 kJ/mol
reaction energy: 80 ± 2 kJ/mol

reactant: C=C(Cl)CC(O)OC
product: C=C=CC(O)OC.Cl
barrier: 296 ± 2 kJ/mol
reaction energy: 134 ± 2 kJ/mol

reactant: C=C(Cl)CC(O)OC
product: C#CCC(O)OC.Cl
barrier: 308 ± 2 kJ/mol
reaction energy: 126 ± 2 kJ/mol

reactant: C=C(Cl)CC(O)OC
product: CO[C@H]1C[C@@H](Cl)CO1
barrier: 341 ± 2 kJ/mol
reaction energy: -34 ± 2 kJ/mol


reactant: CC(=O)OC(=O)CC(C)C.P
product: CC(C)CC(=O)OC(C)(O)P
barrier: 189 ± 3 kJ/mol
reaction energy: -33 ± 3 kJ/mol

reactant: CC(=O)OC(=O)CC(C)C.P
product: CC(=O)OP.CC(C)CC=O
barrier: 270 ± 3 kJ/mol
reaction energy: 3 ± 3 kJ/mol

reactant: CC(=O)OC(=O)CC(C)C.P
product: CC(C)CC(=O)OC(C)OP
barrier: 272 ± 3 kJ/mol
reaction energy: -55 ± 3 kJ/mol


reactant: CF.[SiH4]
product: C.F[SiH3]
barrier: 276 ± 1 kJ/mol
reaction energy: -233 ± 1 kJ/mol

reactant: CF.[SiH4]
product: FC[SiH3].[H][H]
barrier: 349 ± 1 kJ/mol
reaction energy: 42 ± 1 kJ/mol

reactant: CF.[SiH4]
product: C[SiH3].F
barrier: 351 ± 1 kJ/mol
reaction energy: -97 ± 1 kJ/mol